Computed reactions and their energies (gas phase, electronic energies; products apart; closed-shell steps only; ±0.6 kcal/mol)

C/N=C1\CCC(F)=C=C1N

| product | reaction energy (kcal/mol) |
|---|---|
| C/N=C1\CCC(F)=CC1=N | -34.9 |
| C=N[C@]12CC[C@@H](F)C1=C2N | 17.3 |
| C/N=C1\C[C@H]2C(=C1N)[C@H]2F | 11.0 |

CC[C@H]1C[C@@H](C)C1(C)C

| product | reaction energy (kcal/mol) |
|---|---|
| C=CCC.CC=C(C)C | 21.9 |
| C=CCC(CC)C(C)C | 2.7 |
| C=CC.CCC=C(C)C | 21.9 |

CCN1C[C@]12C=CC[C@@H]2N

| product | reaction energy (kcal/mol) |
|---|---|
| C/C=N/CC1=CCCC1N | -16.1 |

C=C1[C@H]2C[C@@]12S

| product | reaction energy (kcal/mol) |
|---|---|
| CC1=CCC1=S | -34.8 |
| C=C=CC(=C)S | -22.2 |
| C=C1CCC1=S | -32.8 |

CC[C@H](F)[C@@H]1CCN1

| product | reaction energy (kcal/mol) |
|---|---|
| C=C.CCC(F)C=N | 14.1 |

C=C1CCON1C(C)=S

| product | reaction energy (kcal/mol) |
|---|---|
| CC(=S)/N=C(\C)CC=O | -34.1 |
| C=C([S-])[N+]1=C(C)CCO1 | 25.0 |
| C=C(S)N1OCCC1=C | 18.1 |
| CC1SCC2=CCON21 | 0.5 |